Calculated reactions, lowest barriers found (gas phase, no zero-point energy; products apart; from a machine-learned potential)

C=COC(C)CCCS
* C/C=C/CCS.CC=O, energy change 6.2 ± 0.6 kcal/mol, Ea = 47.7 ± 0.6 kcal/mol  (loss of acetaldehyde)
* C/C=C\CCS.CC=O, energy change 7.7 ± 0.6 kcal/mol, Ea = 48.3 ± 0.6 kcal/mol  (loss of acetaldehyde)
* C=CCCCS.CC=O, energy change 9.2 ± 0.6 kcal/mol, Ea = 48.6 ± 0.6 kcal/mol  (loss of acetaldehyde)
* C/C=C/CCS.C=CO, energy change 15.5 ± 0.6 kcal/mol, Ea = 67.1 ± 0.6 kcal/mol
* C/C=C\CCS.C=CO, energy change 16.9 ± 0.6 kcal/mol, Ea = 69.8 ± 0.7 kcal/mol
* CC(CC=O)CCCS, energy change -14.5 ± 0.6 kcal/mol, Ea = 70.6 ± 2.1 kcal/mol  ([1,3] shift of a group)
* C[C@H]1C[C@@H](CS)[C@H](C)O1, energy change -19.3 ± 0.6 kcal/mol, Ea = 91.7 ± 0.7 kcal/mol
* C[C@H]1O[C@@H](C)[C@@H]1CCS, energy change -2.0 ± 0.6 kcal/mol, Ea = 96.3 ± 0.6 kcal/mol